Calculated reaction energies (electronic energies, gas phase; reactants and products apart; closed-shell steps only; from a machine-learned potential)

CC(C)[SiH2]Cl.FB(F)F
  CC(C)[SiH](F)Cl.FBF   reaction energy -0.14 ± 0.03 eV
  CC(C)B(F)F.F[SiH2]Cl   reaction energy -0.07 ± 0.03 eV
  CC(C)([SiH2]Cl)B(F)F.F   reaction energy 1.32 ± 0.03 eV
  CC(CB(F)F)[SiH2]Cl.F   reaction energy 1.37 ± 0.03 eV
  CC(C)[SiH](Cl)B(F)F.F   reaction energy 1.69 ± 0.03 eV

---

CCO.Cl[SiH2]Cl
  CCO[SiH](Cl)Cl.[H][H]   reaction energy -1.08 ± 0.02 eV
  CC.O[SiH](Cl)Cl   reaction energy -2.07 ± 0.02 eV
  CC(O)[SiH](Cl)Cl.[H][H]   reaction energy 0.22 ± 0.02 eV

---

CCCC(N)P(C)C
  CCCC=N.CPC   reaction energy 0.93 ± 0.02 eV
  CC/C=C/P(C)C.N   reaction energy 0.53 ± 0.02 eV  (loss of ammonia)
  CCCC=P(C)(C)N   reaction energy 0.54 ± 0.02 eV  ([1,2] shift of a group)
  CCC.CP(C)C=N   reaction energy 0.81 ± 0.02 eV

---

NC(=O)[SiH2]Cl.O=[O+][O-]
  NC(=O)OOO[SiH2]Cl   reaction energy -3.44 ± 0.03 eV
  NC(=O)[SiH](Cl)OOO   reaction energy -3.59 ± 0.05 eV  (addition)

---

C=[N+](C)[O-].N#CC[SiH2]Cl
  CN1CN=C(C[SiH2]Cl)O1   reaction energy -1.06 ± 0.03 eV  ([3+2] cycloaddition)
  CN(O)C[SiH](Cl)CC#N   reaction energy -1.18 ± 0.03 eV  (addition)

---

C=COC.Fc1ccc([SiH2]Cl)cc1
  CO[C@@H]1C[C@H]2C=C(F)[C@@H]1C=C2[SiH2]Cl   reaction energy 0.10 ± 0.04 eV  ([4+2] cycloaddition)
  CO[C@@H]1C[C@@H]2C=C([SiH2]Cl)[C@H]1C=C2F   reaction energy 0.08 ± 0.04 eV  ([4+2] cycloaddition)
  CO[C@@H]1C[C@]2([SiH2]Cl)C=C[C@@]1(F)C=C2   reaction energy 0.26 ± 0.04 eV  ([4+2] cycloaddition)
  CO[C@@H](C)[C@H]1C=C(F)C=C/C1=[SiH]\Cl   reaction energy 1.16 ± 0.04 eV  (addition)
  C=CO.C[SiH](Cl)c1ccc(F)cc1   reaction energy -0.95 ± 0.04 eV